Easiest reactions found, calculated (gas phase, no zero-point energy; products apart; closed-shell steps only; machine-learned potential, ±0.6 kcal/mol)

From Sc1cccnc1

| product | reaction energy (kcal/mol) | barrier (kcal/mol) | kind |
|---|---|---|---|
| S=C1C=CC=NC1 | 23.7 | 66.3 | [1,3] hydrogen shift |
| S=C1C=CCN=C1 | 21.8 | 82.3 | [1,5] hydrogen shift |

From C=C(C)c1ncccc1OC(F)(F)F

| product | reaction energy (kcal/mol) | barrier (kcal/mol) | kind |
|---|---|---|---|
| C/C(CC(F)(F)F)=C1\N=CC=CC1=O | 5.5 | 75.0 | [1,5] shift of a group |

From CO[C@]1(C)OCN[C@H]1O

| product | reaction energy (kcal/mol) | barrier (kcal/mol) | kind |
|---|---|---|---|
| COC(C)(C=O)OCN | 13.6 | 45.4 |  |
| COC1(C)C=NCO1.O | 9.6 | 57.3 | loss of water |
| C=N[C@@H](O)[C@@](C)(O)OC | 7.8 | 61.1 |  |
| C=C1OCNC1O.CO | 25.3 | 68.9 | loss of methanol |
| CC1=C(O)NCO1.CO | 26.9 | 72.7 | loss of methanol |
| COCNC(O)C(C)=O | 4.5 | 80.2 |  |